Lowest calculated barriers found (gas phase, electronic energies; machine-learned potential)

reaction, reaction energy, barrier (kJ/mol)
CO[C@H]1C[C@@H]1/C=C\S -> COC(C)/C=C/C=S | -50 ± 2 | 156 ± 2
CO[C@H]1C[C@@H]1/C=C\S -> COCC/C=C/C=S | -50 ± 2 | 163 ± 2
CO[C@H]1C[C@@H]1/C=C\S -> COCC/C=C\C=S | -42 ± 2 | 186 ± 9
CO[C@H]1C[C@@H]1/C=C\S -> COC(C)/C=C\C=S | -46 ± 2 | 230 ± 9
O=[N+]([O-])/C=C\[C@H]1C[C@H]1[N+](=O)[O-] -> [O-][N+]1=C[C@@H]2O[N+]([O-])=C[C@@H]2CO1 | 10 ± 3 | 213 ± 3